Isomers by computed energy, kcal/mol (gas phase, electronic energies; best shapes found; ±0.6 kcal/mol)

isomer,energy
CC/C=N\C1CCCC1,0.0
C/C=C/N1CCCC1C,1.5
C=CCC(CC)/N=C/C,10.7
C=CCC(C)/N=C\CC,14.1